Isomers, calculated energies in eV (gas phase, electronic energies; best shapes found; ±0.03 eV)

isomer,energy
CC1C/C(=N\O)C[SiH2]O1,0.00
CC1(O)CC(C[SiH3])=NO1,1.26
CC(=O)C/C(C[SiH3])=N\O,1.53
C/C(O)=C/C(C[SiH3])=N\O,1.74
C=C(O)C/C(C[SiH3])=N\O,1.97

---

isomer,energy
CC/C(=C/NN)NC,0.00
CC/C(CNN)=N/C,0.01
CNC1(CNN)CC1,0.50
CN[C-]1CC[NH+](N)C1,2.89